Computed reactions, easiest found (gas phase, electronic energies; products apart; from a machine-learned potential)

Reactions of CNCC(Br)(CO)OC
  Br.CN/C=C(/CO)OC   reaction energy +94 ± 3 kJ/mol; activation energy 126 ± 3 kJ/mol
  Br.CNC/C(=C\O)OC   reaction energy +79 ± 3 kJ/mol; activation energy 133 ± 3 kJ/mol
  CN/C=C(\Br)CO.CO   reaction energy +67 ± 3 kJ/mol; activation energy 344 ± 3 kJ/mol
  C=O.CNCC(Br)OC   reaction energy +87 ± 3 kJ/mol; activation energy 368 ± 3 kJ/mol

* * *

Reactions of [BH2-]1C2S[S+]12
  BSC=S   reaction energy -55 ± 1 kJ/mol; activation energy 122 ± 8 kJ/mol